Easiest reactions found, calculated (electronic energies, gas phase; products apart; closed-shell steps only; machine-learned potential)

# S=C=C(Br)C1CC1

| product | barrier (kJ/mol) | reaction energy (kJ/mol) | kind |
|---|---|---|---|
| S=C1CCC=C1Br | 195 ± 2 | -148 ± 2 | [1,3] shift of a group |
| BrSC#CC1CC1 | 205 ± 9 | 37 ± 2 | [1,3] shift of a group |
| C=CCC(Br)=C=S | 262 ± 9 | -19 ± 2 |  |
| C/C=C/C(Br)=C=S | 263 ± 9 | -43 ± 2 |  |
| S=C1[C@@H]2CC[C@]12Br | 278 ± 2 | 35 ± 2 |  |


# C=C1PCN=C1CC

| product | barrier (kJ/mol) | reaction energy (kJ/mol) | kind |
|---|---|---|---|
| CCC1=NCP2CC12 | 228 ± 9 | -13 ± 2 |  |
| C=C1[P-]C[NH+]=C1CC | 294 ± 9 | 107 ± 9 | hydrogen shift |
| C=NC1(CC)CC1=P | 300 ± 2 | 181 ± 2 | [3,3] sigmatropic shift |
| CCc1nc[pH]c1C | 324 ± 2 | -10 ± 2 | [1,5] hydrogen shift |


# OC1OCNCO1

| product | barrier (kJ/mol) | reaction energy (kJ/mol) | kind |
|---|---|---|---|
| O=COCNCO | 178 ± 2 | -13 ± 2 |  |


# C#C/C(C)=N\CCN

| product | barrier (kJ/mol) | reaction energy (kJ/mol) | kind |
|---|---|---|---|
| C=C=C(C)/N=C\CN | 178 ± 2 | 11 ± 2 | [1,5] hydrogen shift |
| C=C=C(C)/N=C/CN | 179 ± 2 | -2 ± 2 | [1,5] hydrogen shift |
| C#CC(C)N=C.C=N | 227 ± 2 | 124 ± 2 |  |
| C#CC(=C)NCCN | 278 ± 2 | 23 ± 2 | [1,3] hydrogen shift |
| C=NC(C)=C=CCN | 313 ± 2 | 15 ± 2 | [1,5] shift of a group |


# CC(N)(O)P1COCN1

| product | barrier (kJ/mol) | reaction energy (kJ/mol) | kind |
|---|---|---|---|
| CC(=O)P1COCN1.N | 163 ± 3 | 28 ± 3 | loss of ammonia |
| CC(=N)P1COCN1.O | 224 ± 3 | 44 ± 3 | loss of water |
| C=NP(CO)C(C)(N)O | 268 ± 3 | 44 ± 3 |  |


# OCO[C@]1(F)C[C@@H](O)C1

| product | barrier (kJ/mol) | reaction energy (kJ/mol) | kind |
|---|---|---|---|
| C=O.O[C@H]1C[C@@](O)(F)C1 | 212 ± 3 | 65 ± 3 | loss of formaldehyde |
| F.OCOC1=CC(O)C1 | 245 ± 3 | 92 ± 3 | loss of hydrogen fluoride |
| C=C(F)OCO.C=CO | 296 ± 9 | 108 ± 3 | retro-[2+2] cycloaddition |
| O.OCOC1(F)C=CC1 | 305 ± 3 | 88 ± 3 | loss of water |
| OC1C=C(F)C1.OCO | 336 ± 3 | 116 ± 3 |  |
| CC(F)(CC=O)OCO | 337 ± 3 | -55 ± 3 |  |


# BrC1=C2[CH-][S+]12

| product | barrier (kJ/mol) | reaction energy (kJ/mol) | kind |
|---|---|---|---|
| S=CC#CBr | 15 ± 2 | -258 ± 2 |  |
| C#CC(=S)Br | 39 ± 1 | -288 ± 1 |  |
| BrC1=CS[C]1 | 126 ± 2 | -64 ± 8 |  |


# C/C=C/[C@@H](C)[C@H](C)CC

| product | barrier (kJ/mol) | reaction energy (kJ/mol) | kind |
|---|---|---|---|
| C/C=C/CC.C=CCC | 249 ± 2 | 100 ± 2 |  |
| C/C=C/CC.C/C=C\C | 253 ± 2 | 95 ± 2 |  |
| C/C=C\CC.C=CCC | 262 ± 2 | 105 ± 2 |  |


# C/C(=C/CN=O)CF

| product | barrier (kJ/mol) | reaction energy (kJ/mol) | kind |
|---|---|---|---|
| C/C(=C/F)C1CN1O | 157 ± 3 | 23 ± 2 |  |
| C=C(CF)C1CN1O | 218 ± 3 | 30 ± 2 |  |
| CC1(CF)CC=NO1 | 232 ± 2 | -132 ± 2 |  |
| C=C(C)/C=C/N=O.F | 249 ± 2 | 8 ± 2 | loss of hydrogen fluoride |


# C#C/C(S)=C\C(C)=S

| product | barrier (kJ/mol) | reaction energy (kJ/mol) | kind |
|---|---|---|---|
| C=C1S/C1=C/C(C)=S | 238 ± 2 | -19 ± 2 |  |
| C#CC(=[SH+])CC(=C)[S-] | 314 ± 2 | 176 ± 9 | [1,3] hydrogen shift |


# C[C@@H]1N=C=C(O)[C@H](NP)[C@@H]1O

| product | barrier (kJ/mol) | reaction energy (kJ/mol) | kind |
|---|---|---|---|
| C[C@@H]1N=CC(=O)[C@H](NP)[C@@H]1O | 111 ± 3 | -226 ± 3 | [1,3] hydrogen shift |
| C/C=C\O.N#C/C(O)=C\NP | 127 ± 4 | -88 ± 3 | retro-[4+2] cycloaddition |
| C/C=[NH+]/[C-]=C(/O)C(C=O)NP | 181 ± 3 | 47 ± 3 |  |


# CCCC(F)=C(C)C

| product | barrier (kJ/mol) | reaction energy (kJ/mol) | kind |
|---|---|---|---|
| CCC=C=C(C)C.F | 295 ± 2 | 107 ± 2 | loss of hydrogen fluoride |
| C=C.CC(C)=C(C)F | 350 ± 9 | 107 ± 2 | loss of ethylene |
| CC(C)=C1CC1C.F | 401 ± 2 | 125 ± 2 | loss of hydrogen fluoride |